[1,3] shift of a group, calculated barrier (gas phase, electronic energies; closed-shell steps only)

barrier in kJ/mol
- O=N[C@]12C[C@H]1N=N2 → C1ON=C2N=NC12: 79 ± 2
- COC[C@]12O[C@H]1C=C2F → COCC1=C(F)[C@@H]2O[C@H]12: 79 ± 3
- CN1CC(N=C=C=O)P1 → CN1CC=NC(=C=O)P1: 116 ± 3
- C#CO[SiH2]C → C[SiH2]C=C=O: 158 ± 1
- NCC#COCOCONS → NCC(=C=O)COCONS: 182 ± 3
- CC(C)=NC(O)=S → CC(C)(O)N=C=S: 199 ± 2
- CC(C)=C=C(O)Cl → CC(C)(Cl)C#CO: 200 ± 2
- O/N=N/O/C(Br)=N/OCNBr → O=NN(O)/C(Br)=N/OCNBr: 239 ± 3
- O/C(Cl)=C1/SC1Cl → OC(Cl)(Cl)C1=CS1: 242 ± 2
- C=[N+](C)C(C)=O → C=N/C(C)=[O+]\C: 255 ± 2
- C=C(OC1CC1=O)SN → NCC(=S)OC1CC1=O: 256 ± 9
- FC(F)(F)Oc1ccnc(Br)n1 → O=c1ccnc(Br)n1C(F)(F)F: 280 ± 4
- Nc1ccnc(OC(F)(F)F)n1 → Nc1ccn(C(F)(F)F)c(=O)n1: 288 ± 4
- CSC1=NC(SC)=C(Cl)C1 → CSC1=[N+](C)C([S-])=C(Cl)C1: 305 ± 3
- CCc1ccnc(Cl)n1 → CCC1(Cl)C=CN=C=N1: 367 ± 3